Isomers, calculated energies in kcal/mol (gas phase, electronic energies; best shapes found)

isomer,energy
CCN1CCCCN1,0.0
C=NN(CC)CCC,12.2 ± 0.6
CC[NH+]1CCC[CH-]N1,70.4 ± 0.6

isomer,energy
CC1(Br)C=NSNC1,0.0
C[C@]12CNSN1[C@H]2Br,23.0 ± 0.6
CC(CN[S-])=[N+]=CBr,43.3 ± 2.1
CC1=[N+]([CH-]Br)SNC1,50.4 ± 0.6

isomer,energy
CN/C(C#N)=C\O,0.0
C/N=C(\C#N)CO,2.1 ± 0.5
CN/C(C#N)=C/O,4.1 ± 0.5
CNC(=C=N)C=O,19.7 ± 0.5
CNC1(C#N)CO1,20.4 ± 0.5

isomer,energy
C=C1C(F)=CCNC1C,0.0
C=CC(F)C(=C)C(C)=N,9.3 ± 0.6
C[C@]12C[C@H]1NCC=C2F,10.9 ± 0.6
C=C/C(F)=C\C/N=C/C,15.8 ± 0.6
C=CC(=C)/C(F)=C\CN,18.7 ± 0.6

isomer,energy
C[C@H]1C[C@](F)(Cl)CCC1=O,0.0
C[C@H]1C[C@@](F)(Cl)CCC1=O,0.0
CC1=C(O)CCC(F)(Cl)C1,8.8 ± 0.7
CCC(F)(Cl)CC(C)=C=O,27.3 ± 0.7

isomer,energy
C/C(CCO)=N\SBr,0.0
CC1(Br)CCOSN1,6.0 ± 2.1
CC(Br)(/C=C\O)NS,7.7 ± 2.1
OCC/C(CBr)=[NH+]/[S-],9.2 ± 2.1
CC(Br)(CCO)N=S,23.8 ± 2.1